[R]C=CC#N with hydroxyborane (addition): calculated barriers for 5 substituents R (electronic energies, gas phase; relative to separate molecules; lowest routes found; ±0.02 eV)

R = hydroxy: BO.N#C/C=C/O → OBN=C=CCO

barrier, reaction energy (eV)
R = hydroxy, 1.65, -0.99
R = cyclobutyl, 1.65, -1.09
R = H, 1.66, -1.25
R = isopropenyl, 1.80, -0.96
R = vinyl, 1.82, -0.94